Loss of hydrogen: 10 computed examples (electronic energies, gas phase; products apart; closed-shell steps only; machine-learned potential)

(reaction energy, barrier; kcal/mol)
C[BH2-]C(C#[O+])C(C)C | CB[C@@H]1C(=O)C[C@H]1C.[H][H] | 9.8 ± 0.6 | 56.0 ± 0.6
NPCCCO | NP1CCCO1.[H][H] | -3.4 ± 0.4 | 64.2 ± 0.4
N/C=C(/S)C=O | N=CC(S)=C=O.[H][H] | 42.1 ± 0.4 | 65.8 ± 0.4
[BH3-][O+]1CC1CN | NC[C@@H]1[C@@H]2[BH2-][O+]12.[H][H] | 23.1 ± 0.4 | 67.4 ± 0.4
C=CC(O)=C(O)O | C=C=C(O)C(=O)O.[H][H] | 25.2 ± 0.3 | 68.6 ± 0.3
NC1=C(O)CCC(=O)C1=O | [H][H].[NH2+]=C1C(=O)C(=O)CC=C1[O-] | 54.6 ± 2.1 | 79.9 ± 0.8
CC#CCCO[SiH3] | C=C=C=CCO[SiH3].[H][H] | 48.4 ± 0.5 | 89.8 ± 0.5
NPCCCO | NPCCC=O.[H][H] | 23.9 ± 0.4 | 91.7 ± 0.5
CN/N=N/CSC | C/N=N/N=C/SC.[H][H] | 30.8 ± 0.5 | 92.9 ± 0.5
CCCC/N=C/N | CCCCN=C=N.[H][H] | 32.9 ± 0.5 | 95.8 ± 0.5